Loss of ethane, calculated (gas phase, no zero-point energy; products apart; closed-shell steps only)

barrier, reaction energy in eV
CCC(N)(O)CS>>CC.NC(=O)CS  3.48 ± 0.02  -0.02 ± 0.02
CCC(C)(O)OCCSC>>CC.CSCCOC(C)=O  3.48 ± 0.03  -0.13 ± 0.03
CC[C@](N)(O)[C@H](C)OC>>CC.COC(C)C(N)=O  3.56 ± 0.03  -0.06 ± 0.03
C=CCC(O)(CC)C(=C)C>>C=CCC(=O)C(=C)C.CC  3.75 ± 0.02  0.38 ± 0.02
CCC(C)(O)C(O)O>>CC.CC(=O)C(O)O  3.76 ± 0.02  0.58 ± 0.01
CC[Si](N)(CCN)CCN>>CC.NC/C=[Si](\N)CCN  3.87 ± 0.03  2.11 ± 0.03
CCOCC(CC)OC>>CC.CCC(C=O)OC  3.98 ± 0.02  0.19 ± 0.02
CCC(N)=C=C=NC>>CC.CN=C=C=C=N  4.28 ± 0.03  0.91 ± 0.02
C=NC(N)(C=N)CC>>C=NC(=N)C=N.CC  4.42 ± 0.03  0.74 ± 0.03
CCC(N)(C=O)C(C)C>>CC.CC(C)C(=N)C=O  4.44 ± 0.03  0.71 ± 0.03
CCC(N)(F)C(C)=O>>CC.CC(=O)C(=N)F  4.56 ± 0.02  0.88 ± 0.02
C=C(F)C(N)CC>>C=C(F)C=N.CC  4.58 ± 0.02  0.77 ± 0.02